Calculated start, saddle point and product (gas phase, electronic energies; ±0.03 eV)

C[C@]1(F)ON[C@@](O)(Br)O1 → Br.CC1(F)ONC(=O)O1 (loss of hydrogen bromide)

Start (Å)
C 0.01 0.52 -2.00
C 0.51 0.22 -0.62
F 1.74 0.79 -0.43
O 0.60 -1.14 -0.39
N 0.57 -1.27 1.04
C -0.37 -0.24 1.40
O -1.62 -0.76 1.53
Br 0.21 0.58 3.08
O -0.33 0.73 0.38
H 0.72 0.12 -2.72
H -0.07 1.60 -2.12
H -0.96 0.05 -2.14
H 1.49 -0.98 1.35
H -2.25 -0.04 1.55

Saddle point (Å), 0.70 eV above the start
C 0.20 0.60 -2.12
C 0.45 0.34 -0.68
F 1.50 1.05 -0.24
O 0.66 -1.03 -0.41
N -0.16 -1.35 0.68
C -0.79 -0.22 1.06
O -1.79 -0.17 1.88
Br 0.76 0.24 3.15
O -0.66 0.70 0.14
H 1.06 0.26 -2.69
H 0.07 1.67 -2.27
H -0.69 0.06 -2.44
H 0.39 -1.80 1.42
H -1.36 -0.11 2.78

Product (Å), -0.47 eV from the start
C -0.00 0.44 -2.40
C 0.23 0.39 -0.92
F 1.22 1.27 -0.57
O 0.59 -0.89 -0.51
N 0.03 -1.04 0.79
C -0.84 0.02 0.98
O -1.48 0.27 1.96
Br 0.69 -0.84 4.24
O -0.90 0.73 -0.18
H 0.91 0.15 -2.90
H -0.26 1.46 -2.68
H -0.81 -0.24 -2.66
H 0.75 -1.13 1.49
H -0.48 -0.33 3.59

Changing bonds at start, saddle and product (Å; atoms numbered as listed): C6–Br8 1.96, 2.64, 3.71; O7–H14 0.96, 1.00, 2.01; Br8–H14 2.97, 2.19, 1.43


CC(CCl)C/C=C(\O)CF → C=C(C)C/C=C(\O)CF.Cl (loss of hydrogen chloride)

Start (Å)
C -2.35 -0.13 -1.58
C -1.28 -0.27 -0.50
C -1.38 -1.65 0.17
Cl -1.73 -1.54 1.92
C 0.11 -0.03 -1.09
C 1.20 -0.13 -0.07
C 1.59 0.90 0.69
O 1.03 2.13 0.54
C 2.58 0.78 1.79
F 3.49 1.84 1.71
H -3.35 -0.25 -1.15
H -2.22 -0.88 -2.35
H -2.30 0.85 -2.05
H -1.45 0.48 0.27
H -0.45 -2.21 0.09
H -2.18 -2.25 -0.26
H 0.29 -0.76 -1.89
H 0.13 0.96 -1.54
H 1.68 -1.09 0.12
H 1.63 2.78 0.93
H 2.10 0.86 2.77
H 3.14 -0.16 1.73

Saddle point (Å), 2.41 eV above the start
C -2.40 -0.23 -1.69
C -1.24 -0.53 -0.78
C -1.33 -1.59 0.13
Cl -1.90 -0.39 2.26
C 0.11 0.04 -1.18
C 1.20 -0.16 -0.17
C 1.66 0.83 0.60
O 1.20 2.10 0.47
C 2.63 0.61 1.71
F 3.60 1.62 1.67
H -3.34 -0.59 -1.27
H -2.24 -0.71 -2.66
H -2.48 0.84 -1.86
H -1.51 -0.10 0.35
H -0.47 -1.96 0.67
H -2.26 -2.12 0.27
H 0.39 -0.42 -2.13
H -0.01 1.10 -1.37
H 1.62 -1.14 -0.02
H 1.80 2.69 0.94
H 2.13 0.69 2.67
H 3.13 -0.35 1.62

Product (Å), 0.40 eV from the start
C -2.32 -0.39 -1.92
C -1.21 -0.72 -0.96
C -1.38 -1.58 0.04
Cl -1.57 0.84 2.60
C 0.09 -0.01 -1.24
C 1.17 -0.22 -0.23
C 1.61 0.74 0.60
O 1.10 2.00 0.54
C 2.59 0.49 1.68
F 3.54 1.51 1.69
H -3.22 -0.95 -1.69
H -2.02 -0.61 -2.94
H -2.55 0.68 -1.87
H -1.49 0.21 1.48
H -0.58 -1.83 0.73
H -2.33 -2.08 0.19
H 0.44 -0.34 -2.22
H -0.11 1.06 -1.34
H 1.61 -1.20 -0.13
H 1.70 2.58 1.03
H 2.11 0.51 2.66
H 3.11 -0.46 1.54

Bond lengths, start to saddle to product (Å; atoms in order): C2–H14 1.09, 1.24, 2.63; C3–Cl4 1.79, 2.51, 3.53; Cl4–H14 2.63, 1.97, 1.29


NCC1=C(Br)CCC1F → F.NCC1=C(Br)CC=C1 (loss of hydrogen fluoride)

Start (Å)
N 1.80 1.61 1.19
C 1.78 0.28 0.59
C 0.47 -0.12 -0.00
C 0.04 0.01 -1.26
Br 1.06 0.72 -2.67
C -1.36 -0.46 -1.51
C -1.85 -0.82 -0.10
C -0.63 -0.73 0.82
F -0.91 0.09 1.93
H 1.58 2.30 0.49
H 1.06 1.67 1.89
H 2.07 -0.44 1.36
H 2.55 0.25 -0.18
H -1.35 -1.32 -2.18
H -1.96 0.31 -1.99
H -2.58 -0.09 0.25
H -2.32 -1.80 -0.06
H -0.34 -1.69 1.25

Saddle point (Å), 2.30 eV above the start
N 1.63 1.51 1.17
C 1.81 0.19 0.58
C 0.55 -0.31 -0.06
C 0.09 -0.09 -1.32
Br 1.03 0.80 -2.65
C -1.33 -0.52 -1.51
C -1.71 -0.97 -0.12
C -0.52 -0.94 0.65
F -1.32 0.76 1.61
H 1.56 2.20 0.43
H 0.73 1.54 1.66
H 2.11 -0.51 1.36
H 2.62 0.23 -0.15
H -1.39 -1.33 -2.24
H -1.93 0.31 -1.90
H -1.95 0.01 0.61
H -2.45 -1.74 0.04
H -0.40 -1.38 1.63

Product (Å), 0.29 eV from the start
N 1.73 1.37 1.25
C 1.83 0.08 0.57
C 0.55 -0.37 -0.07
C 0.13 -0.13 -1.33
Br 1.07 0.79 -2.66
C -1.27 -0.63 -1.55
C -1.60 -1.22 -0.21
C -0.54 -1.07 0.62
F -1.96 1.60 1.16
H 1.47 2.08 0.58
H 0.99 1.36 1.94
H 2.15 -0.66 1.31
H 2.61 0.15 -0.18
H -1.31 -1.37 -2.35
H -1.94 0.18 -1.82
H -1.77 0.73 0.91
H -2.52 -1.73 0.01
H -0.48 -1.41 1.64

Changing bonds at start, saddle and product (Å; atoms numbered as listed): C7–H16 1.09, 1.24, 2.25; C8–F9 1.40, 2.11, 3.07; F9–H16 2.37, 1.40, 0.93